Computed reactions, easiest found (electronic energies, gas phase; closed-shell steps only; from a machine-learned potential, ±3 kJ/mol)

Reactions of C=C1NC[C@H](C)[C@H](C)[C@H]1C

| product | barrier (kJ/mol) | reaction energy (kJ/mol) |
|---|---|---|
| C=C(C)[C@H](C)[C@@H](C)C(C)=N | 288 | 40 |
| C=NC(=C)[C@H](C)[C@@H](C)CC | 472 | 82 |